Easiest reactions found, calculated (gas phase, no zero-point energy; relative to separate molecules; products apart, ions in contact; closed-shell steps only; machine-learned potential)

C#CC(=S)N(C)N=C=C=C

| product | barrier (kJ/mol) | reaction energy (kJ/mol) |
|---|---|---|
| C#C/C(=N\C)SC(=C)C#N | 81 ± 3 | -208 ± 3 |
| C#CC(=S)N=C.C=CC#N | 148 ± 3 | -123 ± 3 |
| C=C=C1SC2=C=CN1N2C | 318 ± 3 | 274 ± 9 |

C=C1CP23=C1C2O3

| product | barrier (kJ/mol) | reaction energy (kJ/mol) |
|---|---|---|
| C=C1CP=C1C=O | 65 ± 2 | -132 ± 2 |
| O=CC1=P23CC12C3 | 109 ± 2 | 38 ± 2 |
| C1C2OP34=C2C13C4 | 183 ± 2 | 96 ± 2 |

CCNOC(C)=O

| product | barrier (kJ/mol) | reaction energy (kJ/mol) |
|---|---|---|
| CC(=O)O.CC=N | 182 ± 2 | -100 ± 2 |
| C=NC.CC(=O)O | 230 ± 2 | -60 ± 2 |
| CNCOC(C)=O | 274 ± 2 | -126 ± 2 |
| C=C(O)ONCC | 316 ± 2 | 106 ± 2 |
| CC1(O)CCNO1 | 360 ± 2 | 23 ± 2 |

BrCC1C=CS1.C/C(O)=C(\N)F

| product | barrier (kJ/mol) | reaction energy (kJ/mol) |
|---|---|---|
| C[C@@](O)(C(=N)F)[C@H]1C[C@H](CBr)S1 | 100 ± 4 | -163 ± 4 |
| BrCC1CC=[S+]1.C/C([O-])=C(\N)F | 183 ± 4 | 125 ± 9 |

C/C(C=S)=N/PN

| product | barrier (kJ/mol) | reaction energy (kJ/mol) |
|---|---|---|
| CC1(/N=P\N)CS1 | 59 ± 2 | -54 ± 2 |

C/N=C(\S)C(N)CN

| product | barrier (kJ/mol) | reaction energy (kJ/mol) |
|---|---|---|
| C/N=C1\NCC1N.S | 223 ± 2 | 101 ± 2 |
| CN[C@@]1(S)N[C@@H]1CN | 231 ± 2 | 98 ± 2 |
| CN[C@@]1(S)NC[C@H]1N | 268 ± 3 | 72 ± 2 |
| CN/C(S)=C(/N)CN | 270 ± 2 | 21 ± 2 |

C=C[C@@](O)(Cl)[C@@](N)(S)C1=CC1

| product | barrier (kJ/mol) | reaction energy (kJ/mol) |
|---|---|---|
| C=C[C@@](O)(Cl)[C@@]([NH3+])([S-])C1=CC1 | 112 ± 3 | 59 ± 3 |
| N/C(S)=C1\CC1C/C=C(\O)Cl | 121 ± 3 | -79 ± 3 |
| C=CC(=O)C(N)(S)C1=CC1.Cl | 163 ± 3 | 30 ± 3 |
| C/C=C(\O)Cl.NC(=S)C1=CC1 | 179 ± 3 | 19 ± 3 |
| C[C@H]1C2(C=C2)[C@](N)(S)[C@]1(O)Cl | 185 ± 3 | -24 ± 3 |

COCC(C)(C)C(C)(C)O

| product | barrier (kJ/mol) | reaction energy (kJ/mol) |
|---|---|---|
| CC(C)=O.COCC(C)C | 374 ± 2 | 45 ± 2 |
| C.CO/C=C(\C)C(C)(C)O | 398 ± 9 | 80 ± 2 |
| C=C(C)O.COCC(C)C | 459 ± 2 | 91 ± 2 |

COC12[CH-][S+]1N2CO.O=C(O)C#CO

| product | barrier (kJ/mol) | reaction energy (kJ/mol) |
|---|---|---|
| COC1=CSN1CO.O=C=C=C(O)O | 143 ± 4 | -41 ± 4 |

CCNC(C)SPS

| product | barrier (kJ/mol) | reaction energy (kJ/mol) |
|---|---|---|
| C/C=[NH+]\CC.[S-]PS | 143 ± 2 | 75 ± 2 |
| CCNC(C)[SH+]P[S-] | 156 ± 2 | 96 ± 2 |
| C=CSPS.CCN | 306 ± 2 | 93 ± 2 |
| C=C.CC(N)SPS | 309 ± 2 | 95 ± 2 |

F/C=C(\Cl)[C@@]12C[C@@H](CP1)O2

| product | barrier (kJ/mol) | reaction energy (kJ/mol) |
|---|---|---|
| OC1CP=C(/C(Cl)=C/F)C1 | 215 ± 3 | -96 ± 3 |

C[C@@H]1N[C@]1(F)C#CO

| product | barrier (kJ/mol) | reaction energy (kJ/mol) |
|---|---|---|
| CC(N)C(F)=C=C=O | 147 ± 3 | -140 ± 2 |
| C=CNC(F)=C=CO | 167 ± 2 | -70 ± 2 |
| CC1NC1=C=C=O.F | 219 ± 2 | -5 ± 2 |
| CC1N=C1C#CO.F | 225 ± 2 | 71 ± 2 |
| CC(F)C(=N)C#CO | 252 ± 2 | -76 ± 2 |
| CC/N=C(\F)C#CO | 263 ± 2 | -65 ± 2 |
| C=CC(N)(F)C#CO | 290 ± 2 | -48 ± 2 |